Calculated reactions, lowest barriers found (electronic energies, gas phase; reactants and products apart; closed-shell steps only; machine-learned potential)

reaction, reaction energy, barrier (kcal/mol)
CC[C@@](F)(NO)[C@H](C)N>>CC/C(=N/O)C(C)N.F,6.8 ± 0.6,44.9 ± 0.6
CC[C@@](F)(NO)[C@H](C)N>>CC=N.CCC(=N)F.O,-9.9 ± 0.6,57.1 ± 0.7
CC[C@@](F)(NO)[C@H](C)N>>CCC(N)(F)C(C)=N.O,-29.7 ± 0.6,66.2 ± 2.1
C1C[C@@H]2SCC[C@H]2OO1>>O=CC[C@@H]1SCC[C@H]1O,-56.6 ± 0.6,39.3 ± 2.1
CCCC(=O)C(=O)S>>CCCC1(O)SC1=O,16.4 ± 0.6,27.9 ± 0.6
CCCC(=O)C(=O)S>>CCCC(=O)C(O)=S,1.5 ± 0.6,35.8 ± 0.6
CCCC(=O)C(=O)S>>O=C1CCCC1(O)S,-2.8 ± 0.6,88.8 ± 0.6
C=C(CC)CC(C)CO>>CC[C@@]1(C)C[C@H](C)CO1,-12.7 ± 0.4,52.5 ± 0.4
C=C(CC)CC(C)CO>>CC[C@@H]1COC[C@H](C)C1,-11.3 ± 0.4,71.9 ± 0.4
C=C(CC)CC(C)CO>>CC[C@@H]1COC[C@@H](C)C1,-10.2 ± 0.4,74.0 ± 0.4
C=C(CC)CC(C)CO>>C=C(/C=C/C)CC.CO,22.8 ± 0.4,90.4 ± 2.0
C=C(CC)CC(C)CO>>C=C(CC)CCC.C=O,20.9 ± 0.4,94.1 ± 0.4
C=C(CC)CC(C)CO>>C=C1C[C@@H](C)C[C@H]1C.O,-4.6 ± 0.4,99.7 ± 2.1
C=C(OC)C(C)(N)F>>C=C(OC)C(C)=N.F,13.8 ± 0.6,42.7 ± 0.6
C=C(OC)C(C)(N)F>>C=C(N)C(=C)OC.F,16.5 ± 0.6,45.7 ± 0.6
C=C(OC)C(C)(N)F>>CCC(=O)C(C)(N)F,-20.4 ± 0.6,78.1 ± 0.6
C=C(OC)C(C)(N)F>>CO[C@@]1(C)C[C@]1(N)F,16.9 ± 0.6,85.4 ± 0.6
CS[Si]1(C)CS1.O=NNCCO>>CN=O.CS[Si]1(NCCO)CS1,-3.0 ± 0.8,41.9 ± 0.8
CS[Si]1(C)CS1.O=NNCCO>>CSC[Si](C)([S-])[N+](=O)NCCO,-18.5 ± 0.8,42.9 ± 0.9
C[BH-](C)C([SiH3])[N+]#N>>CB(C)C[SiH3].N#N,-69.7 ± 0.5,7.8 ± 0.5
C[BH-](C)C([SiH3])[N+]#N>>CBC(C)[SiH3].N#N,-55.0 ± 0.5,10.5 ± 0.5
C[BH-](C)C([SiH3])[N+]#N>>CB(C)C=[N+]=[N-].[SiH4],-4.7 ± 0.5,14.3 ± 0.5
C[BH-](C)C([SiH3])[N+]#N>>CB(C)C([SiH3])=[N+]=[N-].[H][H],-5.5 ± 0.5,25.6 ± 0.5
C[BH-](C)C([SiH3])[N+]#N>>CBC=[N+]=[N-].C[SiH3],-4.5 ± 0.5,32.5 ± 0.6
C[BH-](C)C([SiH3])[N+]#N>>CBC([SiH3])/N=N\C,7.3 ± 0.5,36.6 ± 0.6
C[BH-](C)C([SiH3])[N+]#N>>CBC([SiH3])[N+](C)=[N-],20.6 ± 0.5,47.8 ± 0.5
BCSC(C)CCOC>>BCSC(C)C=C.CO,17.3 ± 0.6,73.2 ± 0.6
BCSC(C)CCOC>>BCSC(C)CC.C=O,8.9 ± 0.6,89.5 ± 2.1
C/N=C/CC(F)OC>>C/N=C/C=C\OC.F,16.7 ± 0.6,52.3 ± 0.6
C/N=C/CC(F)OC>>C/N=C/C=C/OC.F,15.9 ± 0.6,52.4 ± 0.6
C/N=C/CC(F)OC>>CN/C=C/C(F)OC,3.3 ± 0.6,66.2 ± 0.6
C/N=C/CC(F)OC>>C=CN(C)C.O=CF,7.8 ± 0.6,86.7 ± 0.6
C/N=C/CC(F)OC>>COC(C)F.[C-]#[N+]C,19.7 ± 0.6,92.5 ± 0.6
C/N=C/CC(F)OC>>C.C/N=C/CC(=O)F,-10.1 ± 0.6,100.4 ± 2.1
C#C/C(Br)=C/C.N=C1OC1=C=O>>C#C[C@@]1(Br)[C@H](C)[C@@]12C(=N)OC2=O,-72.8 ± 0.8,4.3 ± 0.9
CN=C=C=C=NSBN>>CN=C=C=CN1SB1N,-1.1 ± 0.6,55.4 ± 0.6
CN=C=C=C=NSBN>>C/N=C1\C#CNSB1N,5.8 ± 0.6,85.5 ± 0.6
C#CO[C@@H]1[C@@H](CCC)N1C>>CCCC(C=C=O)/C=N/C,-55.3 ± 0.7,40.7 ± 0.8
C#CO[C@@H]1[C@@H](CCC)N1C>>[CH-]=C1OC2C(CCC)[N+]12C,41.8 ± 0.7,43.9 ± 0.7
C#CO[C@@H]1[C@@H](CCC)N1C>>C=C=O.CCCC1=CN1C,19.0 ± 0.7,54.4 ± 0.7
C#CO[C@@H]1[C@@H](CCC)N1C>>C#COC(CCCC)N=C,-16.6 ± 0.7,63.9 ± 2.1